Computed reactions, easiest found (electronic energies, gas phase; reactants and products apart; closed-shell steps only; machine-learned potential)

From FB(F)F.O=[N+]([O-])CCl
1. FCCl.O=NOB(F)F; barrier 50.3 ± 0.7 kcal/mol   energy change 10.4 ± 0.6 kcal/mol

---

From CCCC(O)(CC)N=O
1. C=C.CCC/C(O)=N/O; barrier 41.1 ± 0.6 kcal/mol   energy change 5.6 ± 0.6 kcal/mol  (loss of ethylene)
2. CCCC(=O)CC.N=O; barrier 41.7 ± 0.6 kcal/mol   energy change 19.4 ± 0.6 kcal/mol
3. C=CC.CC/C(O)=N\O; barrier 46.0 ± 0.6 kcal/mol   energy change 7.4 ± 0.6 kcal/mol  (loss of propene)
4. C/C=C(/CCC)N=O.O; barrier 78.3 ± 0.6 kcal/mol   energy change 15.3 ± 0.7 kcal/mol  (loss of water)
5. CC/C=C(\CC)N=O.O; barrier 80.3 ± 0.6 kcal/mol   energy change 14.4 ± 0.6 kcal/mol  (loss of water)

---

From CC(=S)CCC(C)N
1. C=C(C)N.C=C(C)S; barrier 53.5 ± 0.6 kcal/mol   energy change 22.2 ± 0.6 kcal/mol
2. C[C@H]1CC[C@@H](C)NS1; barrier 65.0 ± 0.6 kcal/mol   energy change -1.7 ± 0.6 kcal/mol
3. C=CC(C)N.CC=S; barrier 68.1 ± 2.1 kcal/mol   energy change 29.7 ± 0.6 kcal/mol
4. C=CCCC(C)=S.N; barrier 73.0 ± 0.6 kcal/mol   energy change 18.7 ± 0.6 kcal/mol  (loss of ammonia)
5. C.CC(=S)CCC=N; barrier 87.7 ± 2.1 kcal/mol   energy change 17.9 ± 0.6 kcal/mol  (loss of methane)
6. C/C=C/N.C=C(C)S; barrier 94.1 ± 0.6 kcal/mol   energy change 25.6 ± 0.6 kcal/mol

---

From CC[C@H](C)[C@](O)(S)CC
1. CCC(=S)C(C)CC.O; barrier 42.0 ± 0.6 kcal/mol   energy change 9.6 ± 0.6 kcal/mol  (loss of water)
2. CCC(=O)C(C)CC.S; barrier 44.0 ± 0.7 kcal/mol   energy change 6.3 ± 0.6 kcal/mol  (loss of hydrogen sulfide)
3. CCC(O)=S.CCCC; barrier 70.0 ± 0.6 kcal/mol   energy change 7.2 ± 0.6 kcal/mol

---

From CC(C)CCl.NO
1. CC(C)CNO.Cl; barrier 53.9 ± 0.5 kcal/mol   energy change -1.5 ± 0.5 kcal/mol
2. CC(C)(O)CCl.N; barrier 76.5 ± 2.1 kcal/mol   energy change -42.8 ± 0.5 kcal/mol

---

From C=CO.CC(=O)NCCl
1. CC(O)(CC=O)NCCl; barrier 24.0 ± 0.6 kcal/mol   energy change -7.4 ± 0.6 kcal/mol  (addition)
2. C/C(=N/CCl)OC(C)O; barrier 44.8 ± 0.7 kcal/mol   energy change -3.6 ± 0.6 kcal/mol  (addition)
3. C/C(=N\CCl)OCCO; barrier 53.9 ± 0.6 kcal/mol   energy change 1.1 ± 0.6 kcal/mol  (addition)
4. C/C(=N/CCl)OCCO; barrier 64.3 ± 0.7 kcal/mol   energy change 3.6 ± 0.6 kcal/mol  (addition)